Lowest calculated barriers found (electronic energies, gas phase; products apart; closed-shell steps only; machine-learned potential)

Start: CC(Br)OCON
* NOCOCCBr, barrier 69.3 ± 0.5 kcal/mol   reaction energy 5.0 ± 0.5 kcal/mol
* C=O.CC(=O)Br.N, barrier 74.1 ± 2.1 kcal/mol   reaction energy -23.4 ± 0.5 kcal/mol
* C=CBr.NOCO, barrier 78.3 ± 0.5 kcal/mol   reaction energy 21.2 ± 0.5 kcal/mol